Calculated reactions (gas phase, no zero-point energy; closed-shell steps only; ±0.7 kcal/mol)

Reactions of CS[C@@H]1[C@@H](O)[C@@H](C)CN1C
→ C[C@H]1C[N+](C)=C[C@H]1O.C[S-]: activation energy 46.7 kcal/mol  (dissociation)
→ CCCN(C)C(C=O)SC: activation energy 91.5 kcal/mol
→ C=S.C[C@H]1CN(C)C[C@H]1O: activation energy 97.3 kcal/mol


Reactions of C=CC1COP(N)C1
→ C=CC(CO)CP=N: activation energy 51.4 kcal/mol
→ C=CC(=C)CP([NH3+])[O-]: activation energy 60.3 kcal/mol
→ C[C@@H]1NP2C[C@H]1CO2: activation energy 62.1 kcal/mol
→ C1CC2COP(C2)N1: activation energy 69.8 kcal/mol
→ C=CC(C=O)CPN: activation energy 75.6 kcal/mol
→ C=CC(/C=P/N)CO: activation energy 76.9 kcal/mol
→ C=CC(C)COP=N: activation energy 78.0 kcal/mol


Reactions of CCC1=C(OC)N=CNN1C
→ CCC1C(OC)=NC=NN1C: activation energy 41.9 kcal/mol  ([1,5] hydrogen shift)


Reactions of CC(O)(Cl)C1=CCN=CC1
→ CC(=O)C1=CCN=CC1.Cl: activation energy 27.4 kcal/mol  (loss of hydrogen chloride)
→ C#N.C=CC(=C)C(C)(O)Cl: activation energy 54.7 kcal/mol  (retro-[4+2] cycloaddition)
→ C[C@@](O)(Cl)[C@H]1C=CN2C[C@H]12: activation energy 66.5 kcal/mol
→ C[C@@]1(Cl)O[C@H]2CC1=CCN2: activation energy 80.4 kcal/mol
→ C/C(Cl)=C1/C=CN=CC1.O: activation energy 87.8 kcal/mol  (loss of water)